Isomers, calculated energies in kcal/mol (electronic energies, gas phase; best shapes found; from a machine-learned potential, ±0.6 kcal/mol)

CSCCOBO < C[CH-][S+](C)OBO < CC1O[BH2-]O[S+]1C < C=C[S+](C)O[BH2-]O
0.0, 36.7, 51.5, 70.4

---

C=C1CCC(N=N)=CO1 < C=C1CCC2=NNC2O1 < C=C=CC/C(=C\O)N=N < C=C=CCC(C=O)N=N < C1C[C@]23CNN=C1[C@H]2O3
0.0, 17.5, 26.9, 28.4, 66.5